Calculated start, saddle point and product (gas phase, electronic energies; ±0.03 eV)

CCC(O)(F)C(=O)C=N → CCC(=O)C(=O)C=N.F (loss of hydrogen fluoride)

17
reactant, positions in Å
C 0.766 2.406 0.524
C 0.138 1.083 0.934
C 0.078 0.098 -0.202
O -0.686 0.620 -1.229
F 1.361 -0.156 -0.682
C -0.470 -1.274 0.205
O -1.000 -1.469 1.270
C -0.359 -2.388 -0.816
N -0.858 -3.536 -0.608
H 1.790 2.265 0.187
H 0.779 3.087 1.372
H 0.201 2.874 -0.280
H -0.880 1.223 1.294
H 0.699 0.616 1.742
H -0.675 0.017 -1.979
H 0.174 -2.197 -1.743
H -1.302 -3.534 0.315

17
transition state, 1.83 eV above the reactant
C 0.674 2.413 0.432
C 0.054 1.119 0.926
C -0.203 0.137 -0.156
O -0.523 0.510 -1.349
F 1.446 -0.318 -0.892
C -0.554 -1.291 0.255
O -0.828 -1.529 1.407
C -0.610 -2.352 -0.814
N -0.950 -3.544 -0.538
H 1.654 2.222 0.001
H 0.790 3.106 1.261
H 0.050 2.880 -0.325
H -0.934 1.294 1.368
H 0.641 0.632 1.702
H 0.554 0.145 -1.616
H -0.351 -2.080 -1.828
H -1.155 -3.608 0.464

17
product, 0.02 eV relative to the reactant
C 0.860 2.161 0.425
C 0.100 0.973 0.980
C -0.060 -0.148 0.004
O 0.413 -0.179 -1.114
F 2.068 1.374 -2.562
C -0.878 -1.358 0.467
O -1.292 -1.413 1.601
C -1.140 -2.461 -0.527
N -1.806 -3.494 -0.201
H 1.866 1.883 0.119
H 0.937 2.939 1.180
H 0.357 2.579 -0.445
H -0.902 1.243 1.320
H 0.584 0.550 1.865
H 1.484 0.853 -2.059
H -0.751 -2.353 -1.531
H -2.086 -3.413 0.782

Bond lengths, start to saddle to product (Å; atoms in order): C3-F5 1.39, 1.86, 3.66; O4-H15 0.96, 1.17, 1.76; F5-H15 2.42, 1.24, 0.93


CC1ON=CCC1(F)F → CC(=O)C(F)(F)CC=N

16
reactant, positions in Å
C 1.510 0.691 -1.339
C 0.469 0.643 -0.250
O -0.794 0.911 -0.858
N -1.802 1.125 0.121
C -1.866 0.158 0.952
C -1.013 -1.064 0.842
C 0.415 -0.689 0.499
F 1.160 -0.578 1.637
F 0.983 -1.697 -0.215
H 1.277 -0.030 -2.117
H 1.535 1.687 -1.769
H 2.489 0.454 -0.927
H 0.651 1.410 0.506
H -2.621 0.257 1.719
H -1.390 -1.659 0.010
H -1.029 -1.668 1.745

16
transition state, 2.21 eV above the reactant
C 1.719 0.576 -1.383
C 0.364 0.563 -0.667
O -0.626 0.520 -1.610
N -1.928 1.384 1.119
C -1.819 0.222 1.558
C -1.135 -0.920 0.827
C 0.256 -0.594 0.329
F 1.070 -0.318 1.389
F 0.746 -1.731 -0.242
H 1.798 -0.284 -2.041
H 1.806 1.489 -1.963
H 2.515 0.533 -0.644
H 0.257 1.501 -0.106
H -2.265 -0.008 2.533
H -1.738 -1.205 -0.034
H -1.044 -1.777 1.491

16
product, -1.08 eV relative to the reactant
C 1.642 0.604 -1.545
C 0.294 0.135 -1.088
O -0.745 0.375 -1.652
N -1.079 1.452 1.733
C -1.660 0.376 1.392
C -1.066 -0.895 0.831
C 0.275 -0.758 0.169
F 1.218 -0.307 1.049
F 0.706 -1.988 -0.239
H 2.348 -0.224 -1.541
H 1.556 1.032 -2.539
H 2.018 1.353 -0.850
H -0.073 1.398 1.592
H -2.739 0.333 1.531
H -1.751 -1.300 0.087
H -0.969 -1.635 1.628

Changing bonds at start, saddle and product (Å; atoms numbered as listed): C2-H13 1.09, 1.10, 2.99; O3-N4 1.42, 3.14, 3.57; N4-H13 2.50, 2.51, 1.02